Computed reactions, easiest found (electronic energies, gas phase; relative to separate molecules)

NN1C=NOC1.N[SiH](O)CCl

| product | barrier (kcal/mol) | reaction energy (kcal/mol) |
|---|---|---|
| NN1CON[C@@H]1O[Si@@H](N)CCl | 25.6 ± 0.8 | -5.2 ± 0.8 |
| NN1CON([Si](N)(O)CCl)C1 | 35.0 ± 0.8 | -30.1 ± 0.8 |
| N=CN(N)CO[Si](N)(O)CCl | 60.0 ± 2.1 | -85.7 ± 0.8 |